Isomers, calculated energies in kJ/mol (gas phase, electronic energies; best shapes found; from a machine-learned potential, ±2 kJ/mol)

C/C(F)=N/CC1CO1  0
C=CCO/N=C(/C)F  100
C/C(F)=N/OC1CC1  124
C=C(F)NOC1CC1  191